[1,5] shift of a group, calculated reaction energy (gas phase, no zero-point energy; closed-shell steps only; ±3 kJ/mol)

(reaction energy; kJ/mol)
- C/C=N\C#C/N=C(/Br)SC=O → C/C=N\C(=C=NC(=S)Br)C=O: -46
- FC1=CC=C=C(Br)O1 → FC1(Br)C=CC#CO1: 128
- C/C(=C/N=O)CBr → C=C(C)/C=N\OBr: 100
- C=C/N=N/C(Cl)(Cl)OC → CO/C(Cl)=N/N=C\CCl: -68
- c1csc(C2CCCO2)c1 → C1=CC2OCCC/C=C/1S2: 159
- c1csc(C2CCCO2)c1 → C1=CC2CCCO/C=C\1S2: 198
- C1=CC2CSC2=N1 → S=C1N=C[C@@H]2C[C@H]12: -30
- NC1=C(C=O)CNCC1O → N/C(=C/O)C1=COCNC1: 105
- C1=CC2CSC2=N1 → C1=CC2(CS2)N=C1: -57
- C=C(N)/N=C(/CC)C(C)F → C/C=C(CC)\N=C(\N)CF: -17
- C=C(C)/C=C(\C)SC(=O)CC → CCC(=O)C/C(C)=C/C(C)=S: 7
- CC(C)/N=N\C(Cl)=C=O → C/C=N/N=C(/Cl)C(C)=O: -119